Calculated reaction energies (electronic energies, gas phase; closed-shell steps only; ±0.5 kcal/mol)

# COCC(Br)C=[OH+]
1. C[OH+]CC(Br)C=O; reaction energy -0.7 kcal/mol
2. C=[O+]CC(Br)CO; reaction energy 11.2 kcal/mol
3. C/[O+]=C/C(Br)CO; reaction energy 2.2 kcal/mol

# CCC/C=C\SN
1. CCCC(N)C=S; reaction energy -6.4 kcal/mol
2. CCCC[C]SN; reaction energy 36.4 kcal/mol
3. CCCCC=S=N; reaction energy 18.6 kcal/mol